Easiest computed reactions found for CCCl, by partner (electronic energies, gas phase; relative to separate molecules; products apart, ions in contact; closed-shell steps only; machine-learned potential)

barrier and reaction energy in kcal/mol
dimethylborane → CB(C)C(C)Cl.[H][H]   28.8 ± 0.4   2.0 ± 0.4
phosphoric acid → CCO[P+](O)(O)O.[Cl-]   43.7 ± 0.6   -3.6 ± 0.6
nitrone → CC(Cl)CN(C)O   44.6 ± 0.5   -21.9 ± 0.5
methyl hydroperoxide → CC[O+](C)O.[Cl-]   50.8 ± 0.4   20.6 ± 0.4
isoprene → C/C=C(/C)CC(C)Cl   52.0 ± 2.1   -23.2 ± 0.6
cyclopentadiene → C[C@H](Cl)[C@@H]1C=CCC1   53.3 ± 0.6   -21.2 ± 0.6
vinyl alcohol → C=COCC.Cl   54.3 ± 0.5   2.3 ± 0.4
hydrogen bromide → CCBr.Cl   55.0 ± 0.3   -2.2 ± 0.3
acetic acid → CCOC(C)(O)Cl   63.0 ± 0.5   8.9 ± 0.5
performic acid → CCOC(Cl)OO   68.7 ± 0.5   7.2 ± 0.5